Calculated reactions, lowest barriers found (electronic energies, gas phase; reactants and products apart; closed-shell steps only; machine-learned potential)

{
  "reactant": "CC(C)=NC=N",
  "reactions_kcal_mol": [
    {
      "product": "C=C(C)/N=C\\N",
      "barrier": 30,
      "reaction_energy": -1,
      "error": 1,
      "type": "[1,5] hydrogen shift"
    },
    {
      "product": "CC1(C)N=CN1",
      "barrier": 35,
      "reaction_energy": 11,
      "error": 1,
      "type": "ring closure (ring of 4)"
    },
    {
      "product": "C=C(C)N=C=N.[H][H]",
      "barrier": 65,
      "reaction_energy": 31,
      "error": 1,
      "type": "loss of hydrogen"
    },
    {
      "product": "CC1CNC=N1",
      "barrier": 74,
      "reaction_energy": -9,
      "error": 2
    },
    {
      "product": "CC(C)=NC#N.[H][H]",
      "barrier": 101,
      "reaction_energy": 21,
      "error": 1,
      "type": "loss of hydrogen"
    }
  ]
}

{
  "reactant": "C/C=C\\OCC=O",
  "reactions_kcal_mol": [
    {
      "product": "C=COC(C)C=O",
      "barrier": 41,
      "reaction_energy": -4,
      "error": 1,
      "type": "[3,3] sigmatropic shift"
    },
    {
      "product": "C=CC1OCCO1",
      "barrier": 52,
      "reaction_energy": -2,
      "error": 1
    },
    {
      "product": "CC1COCC1=O",
      "barrier": 58,
      "reaction_energy": -23,
      "error": 1
    },
    {
      "product": "C=C=O.CCC=O",
      "barrier": 63,
      "reaction_energy": 1,
      "error": 1,
      "type": "loss of ketene"
    },
    {
      "product": "CC1COC=CO1",
      "barrier": 67,
      "reaction_energy": -8,
      "error": 1
    },
    {
      "product": "C/C=C\\O/C=C/O",
      "barrier": 70,
      "reaction_energy": 9,
      "error": 1,
      "type": "[1,3] hydrogen shift"
    }
  ]
}

{
  "reactant": "C/C=C\\NCBr.C=C1[C@@H]2C[C@]12S",
  "reactions_kcal_mol": [
    {
      "product": "C=C[C@@H](NCBr)[C@@]1(C)[C@@H]2C[C@@]21S",
      "barrier": 41,
      "reaction_energy": -29,
      "error": 1,
      "type": "addition"
    },
    {
      "product": "C=C1[C@@H]2C[C@]12S[C@H](C)CNCBr",
      "barrier": 58,
      "reaction_energy": -21,
      "error": 1,
      "type": "addition"
    }
  ]
}

{
  "reactant": "C=CCC(=O)OP(=O)(O)O",
  "reactions_kcal_mol": [
    {
      "product": "C=CC=C=O.O=P(O)(O)O",
      "barrier": 41,
      "reaction_energy": 29,
      "error": 1
    },
    {
      "product": "O=C1CCCOP(=O)(O)O1",
      "barrier": 50,
      "reaction_energy": -5,
      "error": 1
    }
  ]
}

{
  "reactant": "N/C=C/OCS",
  "reactions_kcal_mol": [
    {
      "product": "C=S.NCC=O",
      "barrier": 36,
      "reaction_energy": 9,
      "error": 1
    },
    {
      "product": "NC1COCS1",
      "barrier": 38,
      "reaction_energy": -20,
      "error": 1
    },
    {
      "product": "N=CCOCS",
      "barrier": 65,
      "reaction_energy": -4,
      "error": 1,
      "type": "[1,3] hydrogen shift"
    }
  ]
}

{
  "reactant": "CC(C)(Cl)C1=NNC=CC1",
  "reactions_kcal_mol": [
    {
      "product": "C=CC=N.CC(C)(Cl)C#N",
      "barrier": 44,
      "reaction_energy": 12,
      "error": 1,
      "type": "retro-[4+2] cycloaddition"
    },
    {
      "product": "C=C(C)C1=NNC=CC1.Cl",
      "barrier": 45,
      "reaction_energy": 18,
      "error": 1,
      "type": "loss of hydrogen chloride"
    },
    {
      "product": "CC(C)(Cl)C1=CC=C[NH2+][N-]1",
      "barrier": 45,
      "reaction_energy": 34,
      "error": 1,
      "type": "hydrogen shift"
    },
    {
      "product": "CC(C)(Cl)C1=[NH+][N-]C=CC1",
      "barrier": 62,
      "reaction_energy": 20,
      "error": 1,
      "type": "[1,2] hydrogen shift"
    },
    {
      "product": "CC(C)(Cl)[C@@]12C[C@@H]1CN=N2",
      "barrier": 75,
      "reaction_energy": 15,
      "error": 1
    }
  ]
}

{
  "reactant": "Nc1ccc(CO/C=C/CCO)cc1",
  "reactions_kcal_mol": [
    {
      "product": "C=CCOCc1ccc(N)cc1.C=O",
      "barrier": 54,
      "reaction_energy": 25,
      "error": 1,
      "type": "loss of formaldehyde"
    }
  ]
}

{
  "reactant": "C/N=C(\\Br)SC.NCC1(P)CC1",
  "reactions_kcal_mol": [
    {
      "product": "C/N=C/SC.NCC1(PBr)CC1",
      "barrier": 45,
      "reaction_energy": -17,
      "error": 1
    },
    {
      "product": "CNC(Br)(PC1(CN)CC1)SC",
      "barrier": 45,
      "reaction_energy": -18,
      "error": 1,
      "type": "addition"
    }
  ]
}

{
  "reactant": "N#CCO/C=C/[SiH3]",
  "reactions_kcal_mol": [
    {
      "product": "C=C=NC([SiH3])C=O",
      "barrier": 44,
      "reaction_energy": 12,
      "error": 1,
      "type": "[3,3] sigmatropic shift"
    },
    {
      "product": "N#C[CH-]/[O+]=C\\C[SiH3]",
      "barrier": 54,
      "reaction_energy": 39,
      "error": 1,
      "type": "[1,4] hydrogen shift"
    }
  ]
}

{
  "reactant": "C#CCO/C=C/C(F)F",
  "reactions_kcal_mol": [
    {
      "product": "C=C=CC(C=O)C(F)F",
      "barrier": 32,
      "reaction_energy": -19,
      "error": 1,
      "type": "[3,3] sigmatropic shift"
    }
  ]
}

{
  "reactant": "CS.O=C(C[SiH3])OP(=O)(O)O",
  "reactions_kcal_mol": [
    {
      "product": "CSP(O)(O)(O)OC(=O)C[SiH3]",
      "barrier": 25,
      "reaction_energy": 17,
      "error": 1,
      "type": "addition"
    },
    {
      "product": "CSC(O)(C[SiH3])OP(=O)(O)O",
      "barrier": 38,
      "reaction_energy": -1,
      "error": 1,
      "type": "addition"
    }
  ]
}

{
  "reactant": "CCCC(=O)OP(=O)(O)O.c1ccncc1",
  "reactions_kcal_mol": [
    {
      "product": "CCCC(=O)OP(=O)(O)OC1C=CN=CC1",
      "barrier": 44,
      "reaction_energy": 19,
      "error": 1,
      "type": "addition"
    }
  ]
}